Computed reactant, transition state and product (gas phase, no zero-point energy; machine-learned potential, ±0.6 kcal/mol)

CCCC(=O)CCCl → C=CC(=O)CCC.Cl (loss of hydrogen chloride)

19
reactant, positions in Å
C 2.772 -0.771 -0.592
C 1.546 0.058 -0.236
C 0.490 -0.773 0.493
C -0.721 0.036 0.876
O -1.084 0.158 2.024
C -1.460 0.747 -0.250
C -2.919 0.968 0.070
Cl -3.816 -0.576 -0.017
H 3.227 -1.197 0.302
H 2.504 -1.594 -1.254
H 3.523 -0.165 -1.095
H 1.840 0.898 0.397
H 1.120 0.483 -1.146
H 0.901 -1.212 1.400
H 0.158 -1.586 -0.162
H -0.973 1.719 -0.381
H -1.346 0.202 -1.187
H -3.388 1.641 -0.639
H -3.040 1.343 1.081

19
transition state, 60.4 kcal/mol above the reactant
C 2.825 -0.543 -0.664
C 1.564 0.214 -0.271
C 0.626 -0.676 0.541
C -0.671 -0.047 0.984
O -1.113 -0.197 2.102
C -1.464 0.700 -0.046
C -2.747 1.137 0.297
Cl -3.846 -0.711 -0.916
H 3.363 -0.890 0.217
H 2.575 -1.416 -1.267
H 3.499 0.085 -1.246
H 1.826 1.099 0.311
H 1.065 0.564 -1.175
H 1.123 -1.045 1.438
H 0.352 -1.548 -0.062
H -0.959 1.172 -0.879
H -2.222 -0.188 -0.610
H -3.289 1.844 -0.309
H -3.173 0.826 1.241

19
product, +15.6 kcal/mol relative to the reactant
C 2.891 -0.344 -0.559
C 1.659 0.354 -0.004
C 0.598 -0.648 0.457
C -0.635 0.062 0.952
O -0.910 0.138 2.132
C -1.498 0.702 -0.088
C -2.612 1.357 0.247
Cl -3.676 -1.976 -1.346
H 3.340 -0.994 0.191
H 2.631 -0.959 -1.420
H 3.644 0.376 -0.874
H 1.936 0.985 0.844
H 1.237 1.018 -0.761
H 0.983 -1.263 1.268
H 0.326 -1.298 -0.380
H -1.194 0.612 -1.123
H -3.244 -0.998 -0.642
H -3.246 1.817 -0.497
H -2.895 1.436 1.288

Bond lengths, start to saddle to product (Å; atoms in order): C6–H17 1.09, 1.30, 2.50; C7–Cl8 1.79, 2.47, 3.84; Cl8–H17 2.84, 1.73, 1.28